Calculated relative energies of isomers, kcal/mol (electronic energies, gas phase; best shapes found; machine-learned potential, ±0.7 kcal/mol)

C[C@@]1(Br)C(=S)NO[Si@H]1N < C[C@@]1(Br)C(S)=NO[Si@H]1N < N[Si@@H]1ON=C(S)[C@H]1CBr < C/C(=C(\S)N=O)[SiH](N)Br
0.0, 2.0, 2.3, 16.3

CC[C@@]1(Cl)CO[Si@H](C)SC1 < CC[C@@]1(Cl)CO[Si@@H](C)SC1 < CC[C@@]1(Cl)CS[Si@@H](C)[C@H]1O < CCC(Cl)(C=O)CS[SiH2]C < CC[C@@]1(CS[SiH2]C)O[C@H]1Cl
0.0, 0.2, 27.7, 42.2, 59.5

CN(C)C(O)C(=O)CO < CN(C)[C@@H](O)[C@@]1(O)CO1 < CN(C)[C@@H]1O[C@@]1(O)CO
0.0, 16.1, 17.7

CC1(O)CCN=C1Cl < CC(=O)CC/N=C/Cl < C[C@@]12CCN[C@]1(Cl)O2
0.0, 10.3, 15.3

NC(=O)CSS < N=C(O)CSS < N/C(O)=C/SS
0.0, 11.4, 16.5

CC(C=C=N)(CCl)C(O)=S < CC(C#CN)(CCl)C(=O)S < CC(C#CN)(CCl)C(O)=S < CC1(O)SC(N)=C=C1CCl < CC1=C=C(N)SC1(O)CCl < C[C@@]1(CCl)C(=C=N)[C@@]1(O)S
0.0, 8.9, 12.9, 22.7, 23.5, 31.3